Isomers by computed energy, kcal/mol (gas phase, no zero-point energy; best shapes found; machine-learned potential, ±0.5 kcal/mol)

C=C(F)[C@@H](N)OB[C@@H]1[C@H]2C[C@@]12C < C[C@@]12C[C@@H]1[C@H]2[BH2-]O/C=C(/F)C=[NH2+] < C[C@@]12C[C@@H]1[C@H]2[BH2-][O+]1C=C(F)[C@H]1N
0.0, 32.2, 64.9

O=C(F)C(S)CS < O=C(F)CC(S)S < O[C@@]1(F)SC[C@H]1S < O[C@@]1(F)S[C@H]1CS < O/C(F)=C(/S)CS < CS[SH+]/C=C(/[O-])F
0.0, 0.2, 14.3, 20.3, 21.4, 35.4

CC/C(C)=C\C=S < C/C=C(C)/C=C/S < CC1=C[C@@H](S)[C@@H]1C
0.0, 2.2, 10.6

BC(=O)/C(F)=C1\CN1C < B/C(O)=C(\F)C12CN1C2 < B/C(O)=C(\F)C1=CN1C
0.0, 2.3, 28.6